Lowest calculated barriers found (gas phase, electronic energies; products apart; closed-shell steps only)

Reactions of C=C=NC(F)C=C

| product | reaction energy (kcal/mol) | barrier (kcal/mol) | kind |
|---|---|---|---|
| N#CCC/C=C\F | -28.7 ± 0.5 | 24.9 ± 0.5 | [3,3] sigmatropic shift |
| C=C=CF.CC#N | 10.1 ± 0.5 | 53.3 ± 0.5 |  |
| C#C.C=C/N=C\F | 28.1 ± 0.5 | 68.0 ± 0.5 | loss of acetylene |
| C=C=CN=C=C.F | 26.9 ± 0.5 | 69.3 ± 0.5 | loss of hydrogen fluoride |

---

Reactions of CNSCN

| product | reaction energy (kcal/mol) | barrier (kcal/mol) | kind |
|---|---|---|---|
| C[NH+]([S-])CN | 10.2 ± 0.4 | 48.8 ± 0.4 | [1,2] shift of a group |
| C=N.CNS | 24.8 ± 0.3 | 49.7 ± 0.3 |  |
| CN.NC=S | -2.8 ± 0.3 | 58.3 ± 0.4 | loss of methylamine |

---

Reactions of O=C=NN1CC1=O

| product | reaction energy (kcal/mol) | barrier (kcal/mol) | kind |
|---|---|---|---|
| C=C1N=NC(=O)O1 | -34.5 ± 0.5 | 13.2 ± 0.6 | [3,3] sigmatropic shift |
| C=NN=C=O.[C-]#[O+] | -25.5 ± 0.5 | 20.2 ± 0.5 | retro-[2+1] cycloaddition |
| C=NC(=O)N=C=O | -59.5 ± 0.5 | 24.5 ± 0.6 |  |

---

Reactions of C=C1[C@H](C)O[C@H]1N

| product | reaction energy (kcal/mol) | barrier (kcal/mol) | kind |
|---|---|---|---|
| C=C(C=N)C(C)O | -12.8 ± 0.5 | 39.4 ± 0.5 |  |
| C=C=CC.NC=O | 5.0 ± 0.5 | 60.9 ± 0.5 | retro-[2+2] cycloaddition |
| C=CC(=C)C(N)O | -6.9 ± 0.5 | 68.9 ± 0.5 |  |
| C[C@@H]1O[C@H]2N[C@@]12C | 15.3 ± 0.5 | 86.2 ± 0.5 |  |

---

Reactions of CC1(C2=CS2)NS1

| product | reaction energy (kcal/mol) | barrier (kcal/mol) | kind |
|---|---|---|---|
| C/C(=[NH+]/[S-])C1=CS1 | -9.6 ± 0.5 | 25.8 ± 2.1 | ring opening |
| CC1([S-])[NH+]=CC1=S | -15.7 ± 2.1 | 28.4 ± 0.6 |  |
| CC1=C=CSSN1 | -28.5 ± 0.5 | 32.0 ± 2.1 |  |

---

Reactions of CCC[C@H](N)[C@@H](O)CO

| product | reaction energy (kcal/mol) | barrier (kcal/mol) | kind |
|---|---|---|---|
| CCCC([NH3+])[C-](O)CO | 71.7 ± 0.6 | 75.3 ± 0.6 | [1,3] hydrogen shift |
| CCCC(N)(O)CCO | -4.9 ± 0.6 | 79.3 ± 0.6 |  |
| CCCCN.O=CCO | 18.6 ± 0.6 | 101.4 ± 0.6 |  |
| C=O.CCCC(N)CO | 22.7 ± 0.6 | 102.5 ± 0.6 | loss of formaldehyde |